Loss of hydrogen sulfide, calculated barrier and reaction energy (gas phase, electronic energies; products apart; closed-shell steps only)

barrier, reaction energy in kcal/mol
C/C(=N\CCCl)NC(C)(N)S | CC(=N)N/C(C)=N/CCCl.S | 27.4 ± 0.8 | 9.3 ± 0.8
CCON(C)C(C)(S)S | CCON(C)C(C)=S.S | 34.6 ± 0.6 | 3.1 ± 0.7
C#CNC(C)(S)OC | C#C/N=C(\C)OC.S | 36.2 ± 0.6 | 1.5 ± 0.6
OC(F)(F)S | O=C(F)F.S | 45.1 ± 0.3 | 3.0 ± 0.3
CNC[C@@H](C)[SiH2][C@H](C)S | C=C[SiH2]C(C)CNC.S | 72.4 ± 0.6 | 21.2 ± 0.6
CC(=N)C[C@@H](C)[C@H](S)CF | CC(=N)C/C(C)=C\CF.S | 75.2 ± 0.7 | 20.3 ± 0.7